Addition, calculated barrier and reaction energy (electronic energies, gas phase; relative to separate molecules; closed-shell steps only)

barrier, reaction energy in kcal/mol
C=CCc1ccco1.Oc1ccccc1>>C=CC[C@H]1OC=C[C@@H]1[C@@H]1C=CC=CC1=O  42.8 ± 0.6  +11.5 ± 0.6
F.O=C(O)c1ccco1>>OC(O)(F)c1ccco1  34.7 ± 0.6  +5.5 ± 0.6
NC(=O)c1ccco1.P>>NC(O)(P)c1ccco1  49.0 ± 0.6  +6.3 ± 0.6
COC(=O)c1ccco1.O=CO>>COC(=O)[C@H]1OC=C[C@@H]1OC=O  41.4 ± 0.5  +5.6 ± 0.5
C/N=C(\O)S.C=C1CC=NC1>>C=N[C@](O)(S)[C@]1(C)CC=NC1  42.0 ± 0.8  -18.4 ± 0.8
C#CCc1ccco1.S>>C#CC[C@H]1C=C[C@H](S)O1  40.1 ± 0.6  -2.1 ± 0.6
C=[O+][O-].c1coc(-c2cccs2)c1>>OOCc1coc(-c2cccs2)c1  11.1 ± 0.9  -52.8 ± 0.9
O=CC(F)(F)F.c1ccoc1>>OC(c1ccco1)C(F)(F)F  57.5 ± 0.8  -23.8 ± 0.8
BO.CC#Cc1ccco1>>BO[C@H]1C=CO[C@@H]1C#CC  65.2 ± 0.8  +7.7 ± 0.7
COC=O.c1c[nH]cn1>>COC(O)n1ccnc1  51.2 ± 0.7  +1.0 ± 0.6
C#[N+][O-].O=CCl>>O=C(Cl)/C=N\O  34.3 ± 0.5  -30.9 ± 0.4
B.NC(=O)c1ccco1>>BC1C=C(C(N)=O)OC1  1.9 ± 0.6  -16.1 ± 0.6
C[Si](C)(C)c1ccco1.Cl>>C[Si](C)(C)C1(Cl)C=CCO1  25.6 ± 0.7  +2.5 ± 0.7
C=CCC=O.Oc1ccccc1>>O=CCCCC1C=CC=CC1=O  37.6 ± 0.5  -7.0 ± 0.5
BO.NC(=O)C=O>>NC(=O)COBO  14.6 ± 0.5  -56.1 ± 0.5
NC(=O)C=O.c1cc[nH]c1>>NC(=O)COC1C=CN=C1  65.7 ± 0.7  +15.2 ± 0.7
C=CC=C.O=CC=O>>C=C=CCOCC=O  48.5 ± 0.3  +6.3 ± 0.3
C#N.OB(O)c1ccco1>>N=COB(O)c1ccco1  60.0 ± 0.7  -8.1 ± 0.7
CP(C)C.O=CO>>CP(C)CC(O)O  79.7 ± 0.5  -1.7 ± 0.5
O=CCO.c1c[nH]cn1>>O/C=C/OC1CN=CN1  47.6 ± 0.6  +12.2 ± 0.6
C#CC=O.F>>C=C(F)C=O  49.5 ± 0.4  -29.8 ± 0.4
Clc1ccco1.N>>N[C@H]1C=C[C@H](Cl)O1  57.4 ± 0.5  -8.1 ± 0.5
C=CO.Oc1ccco1>>CC(O)Oc1ccco1  36.1 ± 0.4  -21.5 ± 0.4
C=COC.C=O>>COCCC=O  43.9 ± 0.2  -27.0 ± 0.2
C=P.CC(=O)Nc1ccco1>>CPO/C(C)=N\c1ccco1  32.2 ± 0.8  -19.3 ± 0.8